Calculated reactions, lowest barriers found (gas phase, no zero-point energy; products apart)

# C=CC(F)=C=CC(=C)C

| product | barrier (eV) | reaction energy (eV) |
|---|---|---|
| C=C/C(F)=C1\C=C(C)C1 | 1.65 ± 0.03 | -0.24 ± 0.03 |
| C=C(C)/C=C1/CC=C1F | 1.66 ± 0.03 | -0.23 ± 0.03 |
| CC1=CC2=C(F)C2CC1 | 2.10 ± 0.03 | 0.56 ± 0.03 |
| C=C(C)C#C/C(F)=C\C | 2.11 ± 0.03 | -0.09 ± 0.03 |
| C#C/C(F)=C\CC(=C)C | 2.76 ± 0.09 | 0.21 ± 0.03 |
| C=C=C(F)C1=CC1(C)C | 3.08 ± 0.03 | 1.52 ± 0.03 |
| C#CC(F)C=C.C=C=C | 3.41 ± 0.03 | 2.10 ± 0.03 |